CSC(=O)CO with 7 partners: lowest computed barriers found (gas phase, electronic energies; relative to separate molecules; products apart, ions in contact; from a machine-learned potential)

| partner | products | barrier (kcal/mol) | reaction energy (kcal/mol) |
|---|---|---|---|
| methylenetrimethylphosphorane | CSC(=O)COP(C)(C)(C)C | -4.3 ± 0.8 | -18.3 ± 0.8 |
| ozone | C[S+]=O.O=C(CO)O[O-] | 8.5 ± 0.7 | -44.6 ± 2.1 |
| 2-methoxybutadiene | COC1=CCOC(CO)(SC)C1 | 29.4 ± 0.8 | -10.9 ± 0.8 |
| methylamine | CNC(O)(CO)SC | 30.9 ± 0.6 | -3.9 ± 0.6 |
| silane | CSC(CO)O[SiH3] | 37.6 ± 0.5 | -30.4 ± 0.5 |
| hydrogen sulfide | CS.O=C(S)CO | 39.5 ± 0.5 | +5.3 ± 0.5 |
| 1-methoxybutadiene | C=CCC(OC)OCC(=O)SC | 45.1 ± 0.8 | -13.4 ± 0.8 |